Computed reactant, transition state and product (electronic energies, gas phase; ±0.6 kcal/mol)

CON(S)CS → CO.S=NCS (loss of methanol)

13
reactant, positions in Å
C 0.81 -1.46 0.97
O -0.16 -0.47 0.68
N -0.07 -0.14 -0.71
S -1.22 -1.03 -1.61
C -0.29 1.30 -0.78
S 1.06 2.24 -0.06
H 1.81 -1.08 0.77
H 0.69 -1.69 2.02
H 0.62 -2.36 0.38
H -2.36 -0.55 -1.05
H -1.23 1.57 -0.29
H -0.34 1.57 -1.83
H 0.77 1.94 1.21

13
transition state, 37 kcal/mol above the reactant
C 0.55 -1.48 0.98
O -0.38 -0.47 0.54
N -0.01 -0.12 -0.95
S -1.44 -0.90 -1.66
C -0.15 1.34 -0.98
S 1.15 2.17 -0.05
H 1.52 -1.01 1.05
H 0.20 -1.81 1.95
H 0.55 -2.30 0.26
H -1.31 -0.94 0.06
H -1.13 1.66 -0.65
H -0.01 1.61 -2.03
H 0.55 2.08 1.14

13
product, -7 kcal/mol relative to the reactant
C 0.37 -1.53 1.35
O -0.73 -0.63 1.40
N 0.12 0.07 -1.82
S -1.27 -0.61 -1.60
C 0.13 1.53 -1.73
S 0.94 1.98 -0.17
H 1.11 -1.08 0.70
H 0.81 -1.69 2.34
H 0.07 -2.49 0.93
H -1.40 -0.99 1.98
H -0.87 1.95 -1.79
H 0.78 1.92 -2.52
H 0.02 1.39 0.61

Changing bonds at start, saddle and product (Å; atoms numbered as listed): O2-N3 1.43, 1.57, 3.40; S4-H10 1.35, 1.72, 3.60; O2-H10 2.80, 1.15, 0.96


NC(=O)C1=CCN1N → C=C/C(=N/N)C(N)=O (ring opening)

15
reactant, positions in Å
N -1.13 -0.93 -1.83
C -0.76 -1.53 -0.67
O -0.89 -2.71 -0.43
C -0.17 -0.60 0.32
C 0.41 -0.74 1.53
C 0.61 0.76 1.60
N -0.16 0.83 0.31
N 0.45 1.41 -0.84
H -1.48 -1.51 -2.57
H -0.84 0.02 -2.00
H 0.51 -1.55 2.22
H 0.14 1.30 2.42
H 1.64 1.09 1.47
H 0.30 2.41 -0.79
H 1.46 1.25 -0.84

15
transition state, 21 kcal/mol above the reactant
N -0.83 -1.01 -1.95
C -0.54 -1.45 -0.70
O -0.59 -2.63 -0.38
C -0.17 -0.43 0.32
C 0.23 -0.65 1.61
C 0.73 0.63 1.98
N -0.26 0.95 0.24
N 0.18 1.48 -0.97
H -1.20 -1.67 -2.60
H -0.84 -0.02 -2.14
H 0.02 -1.50 2.24
H 0.55 1.07 2.96
H 1.59 1.03 1.46
H 0.08 2.48 -0.96
H 1.13 1.22 -1.21

15
product, -18 kcal/mol relative to the reactant
N -0.87 -1.01 -1.81
C -0.19 -1.27 -0.65
O 0.13 -2.40 -0.32
C 0.15 -0.08 0.22
C 0.18 -0.37 1.66
C 0.24 0.56 2.61
N 0.42 1.11 -0.18
N 0.37 1.43 -1.52
H -1.26 -1.81 -2.28
H -1.31 -0.11 -1.93
H 0.13 -1.42 1.92
H 0.26 0.29 3.65
H 0.28 1.61 2.36
H 0.91 2.27 -1.66
H 0.66 0.69 -2.15

Bond lengths, start to saddle to product (Å; atoms in order): C6-N7 1.51, 2.03, 2.85